Addition, calculated (gas phase, no zero-point energy; relative to separate molecules; closed-shell steps only)

(barrier, reaction energy; kJ/mol)
- CBC.FC(F)(F)C1=CCC1 → CB(C)C1(C(F)(F)F)CCC1: 19 ± 3, -165 ± 3
- CC(=O)CC1=CCC1.[SiH4] → CC(=O)C[C@@H]1CC[C@H]1[SiH3]: 197 ± 3, -137 ± 3
- C=COC.OCCC1=CCC1 → COCCC1CC/C1=C/CO: 169 ± 2, -96 ± 2
- OC1=CCC1.Oc1ccccc1 → OC1=CC=CC[C@H]1[C@H]1CC=C1O: 215 ± 2, 35 ± 2
- CSC1=CCC1.NN → CSC1(NN)CCC1: 195 ± 2, -108 ± 2
- CS.O=CC1=CCC1 → O/C=C1/CCC1CS: 224 ± 2, -66 ± 2
- C=C(C)C1=CCC1.S → CC(CS)=C1CCC1: 195 ± 3, -79 ± 2
- FC1=CCC1.c1ccncc1 → F[C@@]1([C@@H]2C=CN=CC2)C=CC1: 218 ± 3, 32 ± 3
- Br.N#Cc1ccc(C2=CCC2)cc1 → N#Cc1ccc(C2(Br)CCC2)cc1: 111 ± 4, -85 ± 4
- BrC1=CCC1.C1=CCC=C1 → Br[C@@H]1CC[C@H]1C1C=CC=C1: 126 ± 3, -124 ± 3
- C=CCC1=CCC1.C=P → C=CC[C@@H]1CC[C@H]1P=C: 114 ± 3, -126 ± 3
- O=C(O)C1=CCC1.c1c[nH]cn1 → O=C(O)[C@@]1([C@H]2CNC=N2)C=CC1: 195 ± 4, -6 ± 4
- BO.CP(C)C1=CCC1 → BOC1(P(C)C)CCC1: 207 ± 3, -69 ± 3
- C=COC.CSC1=CCC1 → CO[C@@H](C)[C@]1(SC)C=CC1: 180 ± 3, -67 ± 3
- FC(F)C1=CCC1.O=CO → OCOC1(C(F)F)C=CC1: 238 ± 3, 41 ± 3